Calculated reactions (gas phase, no zero-point energy; closed-shell steps only; from a machine-learned potential)

CP(C)NCC(=O)O
  CP(C)N1CC1(O)O   barrier 67 ± 1 kcal/mol
  C=NP(C)C.O.[C-]#[O+]   barrier 73 ± 1 kcal/mol
  CP(C)NC=C(O)O   barrier 74 ± 1 kcal/mol  ([1,3] hydrogen shift)
  CNP(C)C.O=C=O   barrier 78 ± 1 kcal/mol  (loss of carbon dioxide)
  CP(C)NC=C=O.O   barrier 80 ± 1 kcal/mol  (loss of water)
  C=[NH+][P-]C.CC(=O)O   barrier 82 ± 1 kcal/mol  (loss of acetic acid)
  CP1CC(O)(O)CN1   barrier 84 ± 1 kcal/mol
  C.C/P=N\CC(=O)O   barrier 91 ± 1 kcal/mol  (loss of methane)

O=C(O)CN[N+](=O)[O-]
  O=C(O)C/N=[N+](\[O-])O   barrier 40 ± 1 kcal/mol  ([1,3] hydrogen shift)
  N=CC(=O)O.O=NO   barrier 48 ± 1 kcal/mol
  C=N.O=C=O.O=NO   barrier 54 ± 1 kcal/mol
  C=N.O=NOC(=O)O   barrier 75 ± 1 kcal/mol
  N=[N+]([O-])OCC(=O)O   barrier 77 ± 1 kcal/mol  ([1,3] shift of a group)

CC(C)(C)NCC(=O)O
  CC(C)(C)N1CC1(O)O   barrier 69 ± 1 kcal/mol
  CC(C)(C)NC=C(O)O   barrier 74 ± 1 kcal/mol  ([1,3] hydrogen shift)
  C=C(C)C.NCC(=O)O   barrier 75 ± 1 kcal/mol
  CC(C)(C)N1CC1=O.O   barrier 77 ± 1 kcal/mol  (loss of water)
  CNC(C)(C)C.O=C=O   barrier 80 ± 1 kcal/mol  (loss of carbon dioxide)
  CC1(C)CC(O)(O)CN1   barrier 84 ± 1 kcal/mol
  C.CC(C)=NCC(=O)O   barrier 87 ± 2 kcal/mol  (loss of methane)
  CC(C)(C)NC=C=O.O   barrier 87 ± 1 kcal/mol  (loss of water)

O=C(O)CNCCO
  C=NCCO.O.[C-]#[O+]   barrier 74 ± 1 kcal/mol
  OCCNC=C(O)O   barrier 76 ± 1 kcal/mol  ([1,3] hydrogen shift)
  C=C(O)O.N=CCO   barrier 77 ± 1 kcal/mol
  CNCCO.O=C=O   barrier 78 ± 1 kcal/mol  (loss of carbon dioxide)
  C=CNCC(=O)O.O   barrier 79 ± 1 kcal/mol  (loss of water)
  O.O=C=CNCCO   barrier 84 ± 1 kcal/mol  (loss of water)
  O.O=C1CNCC1O   barrier 88 ± 1 kcal/mol  (loss of water)
  C=O.CNCC(=O)O   barrier 100 ± 1 kcal/mol  (loss of formaldehyde)